Computed reactions, easiest found (electronic energies, gas phase; products apart; closed-shell steps only)

Reactant: F[C@H]1P[C@@H]2C[C@H]1C2
Product: C1=P[C@@H]2C[C@H]1C2.F
Barrier: 57.0 ± 0.5 kcal/mol
Reaction energy: 15.8 ± 0.5 kcal/mol

Reactant: F[C@H]1P[C@@H]2C[C@H]1C2
Product: C[C@@H]1CC=P[C@@H]1F
Barrier: 61.9 ± 2.1 kcal/mol
Reaction energy: -12.1 ± 0.5 kcal/mol

Reactant: F[C@H]1P[C@@H]2C[C@H]1C2
Product: F[C@@H]1[C@H]2CCP1C2
Barrier: 99.1 ± 2.1 kcal/mol
Reaction energy: -11.4 ± 0.5 kcal/mol

---

Reactant: C=C1SNCN1S
Product: C=NSC(=C)NS
Barrier: 63.8 ± 0.5 kcal/mol
Reaction energy: 11.1 ± 0.5 kcal/mol